[R]CS(=O)(=O)Cl with hydrogen sulfide: calculated barriers against R (electronic energies, gas phase; reactants and products apart; lowest routes found; ±0.5 kcal/mol)

R = methyl: CCS(=O)(=O)Cl.S → CCS(=O)(=O)S.Cl

| R | barrier (kcal/mol) | reaction energy (kcal/mol) |
|---|---|---|
| acetoxy | 45.6 | -1.7 |
| mercapto | 46.4 | -2.6 |
| fluoro | 48.3 | -3.4 |
| methyl | 48.9 | -1.1 |
| silyl | 49.4 | -1.2 |
| hydroxymethyl | 49.4 | 0.8 |